Lowest calculated barriers found (electronic energies, gas phase; products apart; closed-shell steps only)

reaction, reaction energy, barrier (kJ/mol)
CCOCC(C)(C)C[SiH3] -> C=C.CC(C)(CO)C[SiH3] | 85 ± 3 | 303 ± 3
CCOCC(C)(C)C[SiH3] -> CC.CC1(C)CO[SiH2]C1 | -128 ± 3 | 320 ± 3
CCOCC(C)(C)C[SiH3] -> CCO[SiH2]CC(C)(C)C | -158 ± 3 | 334 ± 3
CCOCC(C)(C)C[SiH3] -> CC.CC(C)(C=O)C[SiH3] | 23 ± 3 | 385 ± 9
CCOCC(C)(C)C[SiH3] -> CCCC(C)(C)CO[SiH3] | -120 ± 3 | 395 ± 9
CCOCC(C)(C)C[SiH3] -> CCOC(C)(C)CC[SiH3] | -5 ± 3 | 430 ± 3
CCOCC(C)(C)C[SiH3] -> CCCC(C)(CO)C[SiH3] | -17 ± 3 | 484 ± 9
CC[C@H]1CC[C@@H](N)SN1 -> CCC(CCC=N)[NH2+][S-] | 104 ± 3 | 162 ± 3
CC[C@H]1CC[C@@H](N)SN1 -> CCC(C/C=C/N)[NH2+][S-] | 110 ± 3 | 215 ± 3
CC[C@H]1CC[C@@H](N)SN1 -> CCC(CCC=[NH2+])N[S-] | 218 ± 9 | 226 ± 9
CC[C@H]1CC[C@@H](N)SN1 -> CCC(CCC=N)NS | 81 ± 3 | 230 ± 3
CC[C@H]1CC[C@@H](N)SN1 -> CCC1CC=CSN1.N | 64 ± 3 | 328 ± 3
C/C([O-])=C\C(=O)CC1CO1 -> CC(=O)[C@H]1C[C@@H]([O-])CC1=O | -22 ± 2 | 150 ± 2
C/C([O-])=C\C(=O)CC1CO1 -> C=CCOC(=O)/C=C(\C)[O-] | -63 ± 2 | 207 ± 2
C/C([O-])=C\C(=O)CC1CO1 -> CC(=O)CC(=O)CC1[CH-]O1 | 204 ± 2 | 214 ± 2
C/C([O-])=C\C(=O)CC1CO1 -> CC(=O)C/C([O-])=C/C1CO1 | 52 ± 2 | 284 ± 2
C/C([O-])=C\C(=O)CC1CO1 -> CC(=O)C1CO[CH-]CC1=O | 149 ± 2 | 334 ± 9
NC(N)(P)S -> NC(N)=P.S | 19 ± 2 | 116 ± 2
NC(N)(P)S -> NC([NH3+])(P)[S-] | 66 ± 1 | 121 ± 1
NC(N)(P)S -> N.NC(P)=S | -2 ± 1 | 134 ± 1
NC(N)(P)S -> N=C(N)S.P | 27 ± 2 | 190 ± 2
NC(N)(P)S -> NC(N)=S.P | -27 ± 1 | 191 ± 2
CC1(/C(Br)=C(\F)C(N)F)CC1 -> CC1(/C(Br)=C(\F)C=N)CC1.F | 66 ± 3 | 174 ± 3
CC1(/C(Br)=C(\F)C(N)F)CC1 -> CC1=C(Br)[C@](F)([C@@H](N)F)CC1 | -133 ± 3 | 253 ± 4
CC1(/C(Br)=C(\F)C(N)F)CC1 -> C=C/C(C)=C(/Br)[C@H](F)[C@H](N)F | -36 ± 3 | 255 ± 9
CC1(/C(Br)=C(\F)C(N)F)CC1 -> CC1([C@H](Br)[C@]2(F)N[C@@H]2F)CC1 | 55 ± 3 | 345 ± 3
CC1(/C(Br)=C(\F)C(N)F)CC1 -> CC1([C@H](Br)[C@]2(F)N[C@H]2F)CC1 | 50 ± 3 | 353 ± 3
CC1(/C(Br)=C(\F)C(N)F)CC1 -> CC1(C(Br)=C=C(N)F)CC1.F | 107 ± 3 | 361 ± 3
CC1(/C(Br)=C(\F)C(N)F)CC1 -> CC1(/C(Br)=C\F)CC1.N=CF | 84 ± 3 | 376 ± 3
CC1(/C(Br)=C(\F)C(N)F)CC1 -> CC/C(C)=C(Br)/C(F)=C(/N)F | -27 ± 3 | 389 ± 3
O=C(F)[C@H]1C[C@](O)(Cl)C1=O -> Cl.O=C1CC(C(=O)F)C1=O | 49 ± 3 | 166 ± 3
O=C(F)[C@H]1C[C@](O)(Cl)C1=O -> O=C=CCC(O)(Cl)C(=O)F | 4 ± 3 | 194 ± 3
O=C(F)[C@H]1C[C@](O)(Cl)C1=O -> F.O=C1O[C@]2(Cl)C[C@H]1C2=O | 81 ± 3 | 213 ± 3
O=C(F)[C@H]1C[C@](O)(Cl)C1=O -> O=C(F)[C@@H]1[C]O[C@@](O)(Cl)C1 | 148 ± 3 | 248 ± 9
O=C(F)[C@H]1C[C@](O)(Cl)C1=O -> O=C1/C(=C(\O)F)CC1(O)Cl | 56 ± 3 | 287 ± 3
O=C(F)[C@H]1C[C@](O)(Cl)C1=O -> CC(C(=O)F)C(=O)C(=O)Cl | -57 ± 3 | 330 ± 3
O=C(F)[C@H]1C[C@](O)(Cl)C1=O -> O=C(F)C1=C(O)C(O)(Cl)C1 | 23 ± 3 | 333 ± 3
CCC#C/C(C)=C(/N)CO -> CCC=C=C(C)/C(N)=C/O | -6 ± 3 | 198 ± 3
CCC#C/C(C)=C(/N)CO -> CCC=C=C(C)C1(N)CO1 | 66 ± 3 | 217 ± 3
CCC#C/C(C)=C(/N)CO -> CCC#C[C@H](C)[C@]1(N)CO1 | 62 ± 3 | 238 ± 3
CCC#C/C(C)=C(/N)CO -> C=O.CCC#C/C(C)=C/N | 96 ± 3 | 453 ± 3
CCCOC(N)F -> CCCOC=N.F | 43 ± 2 | 152 ± 2
CCCOC(N)F -> CCCO.N=CF | 86 ± 2 | 255 ± 2
CCCOC(N)F -> C1CC1.NC(O)F | 96 ± 2 | 385 ± 2
CCCOC(N)F -> CCC.NC(=O)F | -57 ± 2 | 397 ± 2
CCCCCC(O)CCO -> CCCC/C=C/CCO.O | 60 ± 2 | 281 ± 2
CCCCCC(O)CCO -> C=CC(O)CCCCC.O | 56 ± 2 | 298 ± 2
CCCCCC(O)CCO -> CCCCC/C=C\CO.O | 66 ± 2 | 303 ± 2
CCCCCC(O)CCO -> C=O.CCCCCC(C)O | 81 ± 2 | 404 ± 2
CCCCCC(O)CCO -> CCCCC.O/C=C\CO | 84 ± 2 | 478 ± 2
CC[C@H](F)C[C@@H](C)CCN -> CC/C=C/C(C)CCN.F | 59 ± 3 | 250 ± 3
CC[C@H](F)C[C@@H](C)CCN -> CC[C@@H]1C[C@@H](CCN)C1.F | 80 ± 3 | 399 ± 3
C=C=NC1=C(C)CC1O -> C=C=N/C(=C\O)C(=C)C | -42 ± 3 | 118 ± 3
C=C=NC1=C(C)CC1O -> C=C=N/C(=C/O)C(=C)C | -22 ± 3 | 179 ± 3
C=C=NC1=C(C)CC1O -> CC1=NC2=C(C)CC2O1 | -54 ± 3 | 230 ± 3
C=C=NC1=C(C)CC1O -> C=C=N[C][C@]1(C)C[C@@H]1O | 163 ± 3 | 256 ± 3
C=C=NC1=C(C)CC1O -> C=C1NC2=C(C)CC2O1 | 1 ± 3 | 345 ± 3
C=C=NC1=C(C)CC1O -> C=C1N=C2[C@@H](C)C[C@@H]2O1 | -47 ± 3 | 349 ± 3
C[C@H]1CO[C@@](O)(Br)C1 -> Br.CC1COC(=O)C1 | -7 ± 3 | 61 ± 3
C[C@H]1CO[C@@](O)(Br)C1 -> CC(CO)CC(=O)Br | 3 ± 2 | 187 ± 2
C[C@H]1CO[C@@](O)(Br)C1 -> C[C@H]1CO[C@@H](O)[C@H]1Br | 22 ± 2 | 264 ± 3
C[C@H]1CO[C@@](O)(Br)C1 -> CC(C)COC(=O)Br | -15 ± 2 | 348 ± 2